Substitution at carbon, calculated (gas phase, electronic energies; relative to separate molecules; products in contact; closed-shell steps only; machine-learned potential, ±0.02 eV)

(barrier, reaction energy; eV)
C=[N+](C)[O-].FCCCl>>C=[N+](C)OCCF.[Cl-]  1.49  0.64
C=CN(C)C.NCCF>>C=C[N+](C)(C)CCN.[F-]  2.86  0.96
CN(C)C.FCF>>C[N+](C)(C)CF.[F-]  2.86  0.70
CN=[N+]=[N-].FCCl>>CN=[N+]=NCF.[Cl-]  2.88  1.33
C=CN(C)C.CF>>C=C[N+](C)(C)C.[F-]  3.01  0.81
C#N.O=[N+]([O-])CF>>C#[N+]CF.O=N[O-]  3.08  2.42